Loss of propene: 12 computed examples (electronic energies, gas phase; closed-shell steps only; machine-learned potential)

(barrier; kcal/mol)
- C#CC(N)CCC → C=C=CN.C=CC: 58 ± 1
- CC(C)CC#CC(F)F → C=C=CC(F)F.C=CC: 59 ± 1
- CCCO/N=C(\Cl)C=O → C=CC.O=CC(Cl)N=O: 63 ± 1
- C=CCC1(O)NCCCO1 → C=CC.O=C1NCCCO1: 48 ± 1
- CC#CC(C)C → C#CC.C=CC: 108 ± 1
- CCCB(C)CSC → C=CC.CBCSC: 31 ± 1
- CCCC(C)(CC)C(Cl)=C=O → C=CC.CC/C(C)=C(/Cl)C=O: 57 ± 2
- C=C(C(C)Br)N(C)C(C)C → C=C(NC)C(C)Br.C=CC: 75 ± 1
- CCCOC1=CCCC1=O → C=CC.O=C1CCCC1=O: 53 ± 1
- CC(C)OC=C=C=O → C=CC.O=C=CC=O: 44 ± 1
- C=C(C(C)Br)N(C)C(C)C → C/N=C(\C)C(C)Br.C=CC: 57 ± 1
- C=CCC(Cl)CCSN → C=CC.NSC/C=C\Cl: 65 ± 1